Calculated reaction energies (gas phase, no zero-point energy; reactants and products apart; from a machine-learned potential, ±0.5 kcal/mol)

CC(O)CC(O)=S

| product | reaction energy (kcal/mol) | kind |
|---|---|---|
| CC(O)CC(=O)S | -4.0 | [1,3] hydrogen shift |
| C=C(O)S.CC=O | 30.8 | loss of acetaldehyde |
| C[C@H]1C[C@@](O)(S)O1 | 16.8 |  |
| C/C=C/C(O)=S.O | 10.3 | loss of water |
| C=CCC(O)=S.O | 16.4 | loss of water |
| CC(C)O.O=C=S | -8.6 |  |

* * *

[N-]=[N+]=NC(=O)c1ccc(CN)o1

| product | reaction energy (kcal/mol) | kind |
|---|---|---|
| N#N.NCc1ccc(N=C=O)o1 | -52.6 | loss of nitrogen |
| [N-]=[N+]=NC1C=C(CN)OC1=C=O | 45.6 | [3,3] sigmatropic shift |

* * *

CC(=O)OCC(F)F.Cl

| product | reaction energy (kcal/mol) | kind |
|---|---|---|
| CC(O)(Cl)OCC(F)F | 5.7 | addition |
| CC(=O)Cl.OCC(F)F | 10.4 |  |

* * *

BC1N/C1=N/O.CC1[SiH2]C1=N

| product | reaction energy (kcal/mol) | kind |
|---|---|---|
| [BH2-]=C[NH+]1[SiH2]C(C)C(=N)/C1=N\O | -69.6 |  |